Calculated reaction energies (gas phase, electronic energies; reactants and products apart; closed-shell steps only; machine-learned potential)

reaction, reaction energy (kcal/mol)
CO/C=C(/C)Cl.N=C(O)C(=O)S>>CO[C@H](OC(=S)C(=N)O)[C@@H](C)Cl  -16.6 ± 0.8
C=CC(C/C(C)=C\N)OC>>C=C(C)C(N)C/C=C\OC  3.3 ± 0.7
C=CC(C/C(C)=C\N)OC>>C=C(C)C(N)C/C=C/OC  4.5 ± 0.7
C=CC(C/C(C)=C\N)OC>>CO[C@H]1C=C(C)[C@H](N)CC1  -17.1 ± 0.7
C=CC(C/C(C)=C\N)OC>>C=C[C@H](C[C@@H](C)C=N)OC  2.6 ± 0.7
CCNC(C)=O.CS>>CCNC(C)(O)SC  5.1 ± 0.6
CC(=O)NOC(F)(F)F.CNC>>CN(C)C(C)(O)NOC(F)(F)F  -6.4 ± 0.8
CC(=O)NOC(F)(F)F.CNC>>CNCN(OC(F)(F)F)C(C)=O.[H][H]  13.2 ± 0.8
CC(=O)NOC(F)(F)F.CNC>>CNCC(C)(O)NOC(F)(F)F  -8.6 ± 0.8
COCC(C)(OC)N(C)O>>C=NC(C)(COC)OC.O  -24.1 ± 0.7
COCC(C)(OC)N(C)O>>C=C(OC)N(C)O.COC  22.3 ± 0.7
CC(O)(P)OP.O=Nn1[nH][nH][nH]s1>>CC(O)(OP)PN=O.[nH]1[nH][nH]s[nH]1  -4.1 ± 2.2
CS.NC(=O)CC(F)F>>CSC(N)(O)CC(F)F  2.7 ± 0.6
CS.NC(=O)CC(F)F>>CSC(=O)CC(F)F.N  2.5 ± 0.6
CS.NC(=O)CC(F)F>>NC(O)(CS)CC(F)F  -0.3 ± 0.6
CS.NC(=O)CC(F)F>>CC(F)F.CSC(N)=O  -5.5 ± 0.6
CB1CNN1.S=C1[C@@H]2C[C@H]12>>CB1CNN1S[C]C1CC1  4.6 ± 0.7
C=C1C=CN(C)C(=C)C1>>C=C1CC(=C)C(C)C=N1  -0.7 ± 0.6
C=C1C=CN(C)C(=C)C1>>C=C=C.C=C=C/C=N/C  69.8 ± 0.7
CN[C@H]1C=C(S)[C@@H]1F>>CN/C=C/C(S)=C/F  -11.1 ± 0.6
CN[C@H]1C=C(S)[C@@H]1F>>C[NH2+][C@H]1C=C([S-])[C@@H]1F  27.6 ± 0.6
CN[C@H]1C=C(S)[C@@H]1F>>C=N.F[C@@H]1C=C[C@@H]1S  21.8 ± 0.6
CN[C@H]1C=C(S)[C@@H]1F>>C=C(S)C(F)/C=N/C  -10.6 ± 0.6
CN[C@H]1C=C(S)[C@@H]1F>>CNC(C=C=S)CF  -1.8 ± 0.6
CN[C@H]1C=C(S)[C@@H]1F>>CNC1=CC(S)=C1.F  38.5 ± 0.6
B1C=C2CC2=C1.C=CONC=O>>O=CNOC1C=C2CC2=CBC1  -65.6 ± 1.0
NC(=O)CCCO.Nc1ccccc1>>N.O=C(CCCO)Nc1ccccc1  1.2 ± 1.0
NC(=O)CCCO.Nc1ccccc1>>N=C(CCCO)OC1C=C(N)C=CC1  31.3 ± 1.0
NC(=O)CCCO.Nc1ccccc1>>NC(=O)CCCOC1CC=CC=C1N  17.9 ± 1.0